Easiest reactions found, calculated (electronic energies, gas phase; products apart; closed-shell steps only; from a machine-learned potential)

reaction, barrier, reaction energy (kcal/mol)
C/C=C1/S[C@H](O)[C@H]1F>>C/C=C(/S)C(F)C=O,42.9 ± 0.6,-0.3 ± 0.6
C/C=C1/S[C@H](O)[C@H]1F>>CCC(=S)C(F)C=O,47.2 ± 0.6,-2.6 ± 0.6
C/C=C1/S[C@H](O)[C@H]1F>>C=CC(=S)C(F)CO,61.0 ± 2.1,5.0 ± 0.6
C/C=C1/S[C@H](O)[C@H]1F>>C/C=C(S)\C(F)=C\O,64.4 ± 2.2,4.3 ± 0.6
C/C=C1/S[C@H](O)[C@H]1F>>C/C=C1/[SH+]C(O)[C-]1F,78.3 ± 0.6,68.7 ± 0.6
C/C=C1/S[C@H](O)[C@H]1F>>CC(F)C(=S)/C=C/O,78.8 ± 2.1,-4.4 ± 0.6
C1=NN2CC(=C1)NCS2>>C=C1/C=C\N=N\SCN1,30.9 ± 0.7,5.1 ± 0.6
C1=NN2CC(=C1)NCS2>>C1=CC2=NCSN(C2)N1,41.8 ± 0.6,-3.3 ± 0.6
C1=NN2CC(=C1)NCS2>>C1=C2[CH-][N+](=NC1)SCN2,54.4 ± 0.7,46.0 ± 0.7
C1=NN2CC(=C1)NCS2>>[S-]C/[NH+]=c1/cc[nH]nc1,66.1 ± 0.7,-23.1 ± 0.6
CC[C@H]1CC(F)=C=C2C[C@@H]21>>C=C(F)C#CC/C=C/CC,24.0 ± 0.8,-28.6 ± 0.7
CC[C@H]1CC(F)=C=C2C[C@@H]21>>C=C1C2=C(F)C[C@H](CC)[C@@H]12,30.1 ± 2.1,-7.9 ± 0.7
CC[C@H]1CC(F)=C=C2C[C@@H]21>>CCC1C=C(F)C#CCC1,55.0 ± 0.7,-24.0 ± 0.7
COCCB/C=C/O>>C=CB/C=C/O.CO,54.6 ± 0.6,13.8 ± 0.6
COCCB/C=C/O>>COCCBCC=O,60.7 ± 0.6,0.2 ± 0.6
COCCB/C=C/O>>C#CBCCOC.O,78.6 ± 0.6,29.0 ± 0.6
COCCB/C=C/O>>C.O/C=C/B1CCO1,79.9 ± 0.8,-28.2 ± 0.6
C[C@](F)(CO)[Si@H](N)C=S>>C[C@]1(F)CO[C@H](S)[Si@H]1N,33.0 ± 0.6,-5.5 ± 0.6
C[C@](F)(CO)[Si@H](N)C=S>>C=C(C)F.N[SiH](O)C=S,43.0 ± 0.6,-18.3 ± 0.6
C[C@](F)(CO)[Si@H](N)C=S>>C[C@](F)(CO)[Si@@]1(N)CS1,44.2 ± 0.6,-23.0 ± 0.6
C[C@](F)(CO)[Si@H](N)C=S>>CC(F)(CO)/[Si](N)=C\S,55.8 ± 2.1,16.9 ± 0.6
C=C1N(N)CC1(C)CC>>C=C1N=CC1(C)CC.N,60.2 ± 2.1,-2.6 ± 0.6
C=C1N(N)CC1(C)CC>>C=CC(C)(CC)CN=N,61.4 ± 2.1,-2.8 ± 0.6
C[C@H]1/C(=N/CO)CCO[C@@H]1N>>C=O.C[C@H]1C(=N)CCO[C@@H]1N,44.6 ± 0.8,14.7 ± 0.8
C[C@H]1/C(=N/CO)CCO[C@@H]1N>>CC(C=N)/C(CCO)=N/CO,59.3 ± 0.8,12.8 ± 0.8
C[C@H]1/C(=N/CO)CCO[C@@H]1N>>C=C/C(=N\CO)[C@H](C)[C@@H](N)O,69.5 ± 0.8,10.7 ± 0.8
C[C@H]1/C(=N/CO)CCO[C@@H]1N>>C=C(/N=C/O)[C@H](C)[C@@H](N)OC,89.6 ± 2.1,10.8 ± 0.8
C/C=N/C(NC)=C(/N)CC>>CNC1=N[C@H](C)[C@H](C)[C@@H]1N,76.1 ± 0.7,-26.3 ± 0.7